Calculated relative energies of isomers, eV (electronic energies, gas phase; best shapes found; from a machine-learned potential)

isomer,energy
CC(=O)Nc1cc(Br)[nH]n1,0.00
CC(=O)NC1=CC(Br)N=N1,1.07 ± 0.03
C/C([O-])=N\C1=N[NH+]=C(Br)C1,1.93 ± 0.03

isomer,energy
CO[C@@H]1N=C(Br)C(=S)[C@H]1C,0.00
COC1CCC(=S)C(Br)=N1,0.10 ± 0.03
CO[C@@H]1N=C(Br)[C@@]2(S)C[C@@H]12,0.51 ± 0.03
CO[C@H](/N=C/Br)[C@@H]1CC1=S,1.84 ± 0.03

isomer,energy
CC(S)Cc1cn(C)cn1,0.00
C[C@H](C1=NC=NC1)[C@@H](C)S,0.50 ± 0.03
CC(S)/C=C1/CN(C)C=N1,0.87 ± 0.03
CN1C=N[C@]2(C1)C[C@@H](S)C2,1.16 ± 0.03
CC(S)/C=C/CN(C)C#N,1.41 ± 0.03
CN1CN=C([C@@H]2C[C@H]2S)C1,1.62 ± 0.03
CC(S)/C=C1/C=[N+](C)C[N-]1,2.37 ± 0.03
C/N=C/N=C1\C[C@@H]1[C@H](C)S,2.50 ± 0.03
C/N=C/N=C1\C[C@@H]1[C@@H](C)S,2.50 ± 0.03

isomer,energy
OCCc1ccn[nH]1,0.00
OCCc1cc[nH]n1,0.08 ± 0.02
N=C=CC(=N)CCO,0.99 ± 0.02
OCCC1C=CN=N1,1.29 ± 0.02
OCCc1c[c-][nH+][nH]1,2.11 ± 0.02

isomer,energy
CC1(Cl)CN=C(Cl)/C1=C(\N)O,0.00
CC1(Cl)CNC(Cl)=C1C(=N)O,0.17 ± 0.03
CC1(Cl)CN=C(Cl)/C1=C(\[NH3+])[O-],0.88 ± 0.03

isomer,energy
CC(=O)c1cc(S(C)=O)[nH]n1,0.00
CS(=O)c1cc(CC=O)n[nH]1,0.38 ± 0.03
CS(=O)c1cc(C2CO2)n[nH]1,1.33 ± 0.03
C[S+]1[C-]=CC(N=N)(C2CO2)O1,4.71 ± 0.03

isomer,energy
C=C(CC)c1cc(N)[nH]n1,0.00
Nc1cc(C2CCC2)[nH]n1,0.26 ± 0.03
Nc1cc(C2CCC2)n[nH]1,0.35 ± 0.03
[NH-]C1=CC(C2CCC2)=N[NH2+]1,2.05 ± 0.03
[NH3+]c1cc(C2CCC2)[n-]n1,2.09 ± 0.03

isomer,energy
O=NNCC1=NC1=O,0.00
O=C1N=[NH+]C/C1=N\[O-],0.21 ± 0.09
O=C=C1CNN2ON12,1.84 ± 0.03
O=C=C1C[NH+]=NO[N-]1,1.98 ± 0.03